Calculated reactions (electronic energies, gas phase; relative to separate molecules; closed-shell steps only)

{"reactant": "C=CP1CCC1OC", "reactions_kcal_mol": [{"product": "C/C=P\\C/C=C\\OC", "barrier": 57.8, "error": 2.1}]}


{"reactant": "CC1=CC=C(CNO)C1=S", "reactions_kcal_mol": [{"product": "CC1=CCC(C[NH+]=O)=C1[S-]", "barrier": 38.9, "error": 2.1, "type": "[1,5] hydrogen shift"}, {"product": "CC1=CC=C(C=N)C1=S.O", "barrier": 59.3, "error": 0.7, "type": "loss of water"}]}


{"reactant": "CC(=O)O.OO", "reactions_kcal_mol": [{"product": "CC(O)(O)OO", "barrier": 35.0, "error": 0.2, "type": "addition"}, {"product": "CC(=O)OO.O", "barrier": 42.5, "error": 0.2}, {"product": "C.O=C(O)OO", "barrier": 81.8, "error": 0.2}]}


{"reactant": "C=CCC(Br)C(=C)SCC", "reactions_kcal_mol": [{"product": "C=CCC/C(=C/Br)SCC", "barrier": 44.5, "error": 0.8, "type": "[3,3] sigmatropic shift"}, {"product": "CCS[C@@]12CC[C@@H]1C[C@@H]2Br", "barrier": 47.9, "error": 2.1}, {"product": "CCS[C@@]1(C)CC=C[C@H]1Br", "barrier": 66.9, "error": 0.7}, {"product": "CCSC1=C(Br)CCCC1", "barrier": 71.7, "error": 0.7}, {"product": "C=CC/C(Br)=C(\\[CH2-])[SH+]CC", "barrier": 80.3, "error": 0.7, "type": "[1,3] hydrogen shift"}, {"product": "CCSC1=C[C@@H](C)C[C@@H]1Br", "barrier": 88.5, "error": 0.7}]}


{"reactant": "CC1=NCN=C(O)O1", "reactions_kcal_mol": [{"product": "C=NC(=O)O.CC#N", "barrier": 31.5, "error": 0.6, "type": "retro-[4+2] cycloaddition"}, {"product": "CC1=NCNC(=O)O1", "barrier": 36.3, "error": 0.6, "type": "[1,3] hydrogen shift"}, {"product": "C/C(O)=N/CN=C=O", "barrier": 49.5, "error": 0.6}, {"product": "C=NC(C)=O.N#CO", "barrier": 55.2, "error": 0.6, "type": "retro-[4+2] cycloaddition"}]}


{"reactant": "C=CN(C)C.COCCC(=O)O", "reactions_kcal_mol": [{"product": "COCCC(=O)OCCN(C)C", "barrier": 47.5, "error": 0.8, "type": "addition"}, {"product": "CO[C@@H](CC(=O)O)[C@H](C)N(C)C", "barrier": 76.2, "error": 0.8, "type": "addition"}]}


{"reactant": "C=CN(C)C.CP(C)CC(=O)O", "reactions_kcal_mol": [{"product": "CN(C)CCOC(=O)CP(C)C", "barrier": 46.0, "error": 0.8, "type": "addition"}]}


{"reactant": "C=CO.CCCC(=O)O", "reactions_kcal_mol": [{"product": "CCCC(O)(O)CC=O", "barrier": 26.3, "error": 0.4, "type": "addition"}, {"product": "CCCC(=O)OC(C)O", "barrier": 26.8, "error": 0.4, "type": "addition"}, {"product": "C=COC(O)(O)CCC", "barrier": 40.6, "error": 0.4, "type": "addition"}, {"product": "CCCC(=O)OCCO", "barrier": 44.6, "error": 0.4, "type": "addition"}, {"product": "CC/C=C(/O)OCCO", "barrier": 56.3, "error": 0.4, "type": "addition"}, {"product": "CCCC(O)OCC=O", "barrier": 68.2, "error": 0.4, "type": "addition"}]}


{"reactant": "CSCC(=O)O", "reactions_kcal_mol": [{"product": "C=C(O)O.C=S", "barrier": 56.9, "error": 0.4}, {"product": "CSC=C(O)O", "barrier": 71.2, "error": 0.4, "type": "[1,3] hydrogen shift"}, {"product": "CSC.O=C=O", "barrier": 73.7, "error": 0.4, "type": "loss of carbon dioxide"}, {"product": "CSC=C=O.O", "barrier": 76.2, "error": 0.4, "type": "loss of water"}, {"product": "COC1(O)CS1", "barrier": 84.1, "error": 0.5}, {"product": "O.O=C1CSC1", "barrier": 87.4, "error": 0.4, "type": "loss of water"}]}


{"reactant": "C=COC.O=C(O)Cc1ccc(C(F)(F)F)cc1", "reactions_kcal_mol": [{"product": "COC(C)OC(=O)Cc1ccc(C(F)(F)F)cc1", "barrier": 21.6, "error": 1.3, "type": "addition"}]}


{"reactant": "C=CCC(=O)O.[N-]=[N+]=N", "reactions_kcal_mol": [{"product": "O=C(O)CC1CN=NN1", "barrier": 19.7, "error": 0.6, "type": "[3+2] cycloaddition"}, {"product": "CC(CC(=O)O)N=[N+]=[N-]", "barrier": 24.3, "error": 0.6, "type": "addition"}, {"product": "C=CCC(O)(O)N=[N+]=[N-]", "barrier": 28.5, "error": 0.6, "type": "addition"}, {"product": "C=CCC1(O)NN=NO1", "barrier": 33.4, "error": 0.6, "type": "[3+2] cycloaddition"}, {"product": "C=CCC1(O)N=NNO1", "barrier": 50.9, "error": 0.6, "type": "[3+2] cycloaddition"}]}


{"reactant": "C=C1CC1=N.OCC1CC=N1", "reactions_kcal_mol": [{"product": "OC[C@@H]1C[C@H]2NC3=C(C3)CN12", "barrier": 19.6, "error": 0.8, "type": "[4+2] cycloaddition"}, {"product": "N=C1C[C@@H]1CN1C=C[C@@H]1CO", "barrier": 35.8, "error": 0.8, "type": "addition"}, {"product": "CC1=C([NH-])C1.OCC1=[N+]=CC1", "barrier": 50.2, "error": 2.1, "type": "hydrogen transfer between molecules"}]}